Easiest reactions found, calculated (electronic energies, gas phase; relative to separate molecules; products apart, ions in contact)

Start: ON1C=CN1
- N=C/C=N/O: activation energy 13.0 ± 0.4 kcal/mol   ΔE -47.6 ± 0.4 kcal/mol
- N/C=C\N=O: activation energy 42.5 ± 0.4 kcal/mol   ΔE -40.3 ± 0.3 kcal/mol
- C1=NN=C1.O: activation energy 42.5 ± 0.4 kcal/mol   ΔE -1.8 ± 0.5 kcal/mol
- O[C@@H]1[C@H]2NN12: activation energy 62.4 ± 2.0 kcal/mol   ΔE -19.0 ± 0.4 kcal/mol
Start: CN(C)C#CS.N=N/C=C\S
- CN(C)C#C[S-].[NH2+]=N/C=C\S: activation energy 12.5 ± 2.1 kcal/mol   ΔE 3.7 ± 2.1 kcal/mol
- CN(C)[C]C(S)S/C=C\N=N: activation energy 22.8 ± 0.8 kcal/mol   ΔE -4.4 ± 0.8 kcal/mol
Start: O=C=C=[N+]=C=C[O-]
- [C-]#[N+]C=C=O.[C-]#[O+]: activation energy 32.2 ± 0.5 kcal/mol   ΔE -23.6 ± 0.5 kcal/mol
- O=C=C=NC=C=O: activation energy 45.2 ± 0.5 kcal/mol   ΔE -6.7 ± 0.5 kcal/mol
- O=C=C1N=C1C=O: activation energy 48.1 ± 0.6 kcal/mol   ΔE 11.7 ± 0.5 kcal/mol
- O=C=C=NC#CO: activation energy 76.3 ± 0.5 kcal/mol   ΔE 32.6 ± 0.5 kcal/mol